Lowest calculated barriers found (electronic energies, gas phase; products apart; closed-shell steps only)

Reactant: CNCOONO
Product: CNCO.O=NO
Barrier: 63 ± 9 kJ/mol
Reaction energy: -225 ± 2 kJ/mol

Reactant: CNCOONO
Product: CNCOO.N=O
Barrier: 221 ± 2 kJ/mol
Reaction energy: 37 ± 9 kJ/mol

* * *

Reactant: CC[C@H]1OC(=O)OC=C[C@H]1O
Product: CC[C@H]1OC(=O)[C@H](C=O)[C@H]1O
Barrier: 210 ± 2 kJ/mol
Reaction energy: -58 ± 2 kJ/mol

Reactant: CC[C@H]1OC(=O)OC=C[C@H]1O
Product: CCC(OC=O)/C(O)=C\C=O
Barrier: 216 ± 2 kJ/mol
Reaction energy: -1 ± 2 kJ/mol

Reactant: CC[C@H]1OC(=O)OC=C[C@H]1O
Product: CC[C@@H](O)[C@H]1C=COC(=O)O1
Barrier: 258 ± 2 kJ/mol
Reaction energy: -20 ± 2 kJ/mol

Reactant: CC[C@H]1OC(=O)OC=C[C@H]1O
Product: CCC(=O)C(O)/C=C\OC=O
Barrier: 314 ± 2 kJ/mol
Reaction energy: 10 ± 2 kJ/mol

Reactant: CC[C@H]1OC(=O)OC=C[C@H]1O
Product: CC[C@H]1OC(=O)OC[C@H]2O[C@@H]12
Barrier: 347 ± 2 kJ/mol
Reaction energy: 56 ± 2 kJ/mol

* * *

Reactant: C=C1SCNC1S
Product: C=C1SC[NH2+]C1[S-]
Barrier: 140 ± 2 kJ/mol
Reaction energy: 98 ± 2 kJ/mol

Reactant: C=C1SCNC1S
Product: C=C1C=NCS1.S
Barrier: 157 ± 2 kJ/mol
Reaction energy: 35 ± 2 kJ/mol

Reactant: C=C1SCNC1S
Product: C[C@]12SCN[C@H]1S2
Barrier: 163 ± 2 kJ/mol
Reaction energy: -4 ± 2 kJ/mol

Reactant: C=C1SCNC1S
Product: SCC1=CNCS1
Barrier: 196 ± 9 kJ/mol
Reaction energy: 5 ± 2 kJ/mol

Reactant: C=C1SCNC1S
Product: C=NC(S)C(=C)S
Barrier: 197 ± 2 kJ/mol
Reaction energy: 70 ± 2 kJ/mol

Reactant: C=C1SCNC1S
Product: C=NC(S)C(C)=S
Barrier: 252 ± 2 kJ/mol
Reaction energy: 56 ± 2 kJ/mol

* * *

Reactant: O[C@@H]1CO[C@@H](F)OC1
Product: O=COCC(O)CF
Barrier: 303 ± 2 kJ/mol
Reaction energy: -7 ± 2 kJ/mol

Reactant: O[C@@H]1CO[C@@H](F)OC1
Product: FC1OC=CCO1.O
Barrier: 326 ± 2 kJ/mol
Reaction energy: 52 ± 2 kJ/mol

Reactant: O[C@@H]1CO[C@@H](F)OC1
Product: C=C(O)COC(O)F
Barrier: 369 ± 2 kJ/mol
Reaction energy: 30 ± 2 kJ/mol

Reactant: O[C@@H]1CO[C@@H](F)OC1
Product: O=C1COC(F)OC1.[H][H]
Barrier: 400 ± 2 kJ/mol
Reaction energy: 119 ± 2 kJ/mol

Reactant: O[C@@H]1CO[C@@H](F)OC1
Product: COC(F)OCC=O
Barrier: 401 ± 2 kJ/mol
Reaction energy: 64 ± 2 kJ/mol

Reactant: O[C@@H]1CO[C@@H](F)OC1
Product: CC(O)COC(=O)F
Barrier: 413 ± 3 kJ/mol
Reaction energy: -60 ± 2 kJ/mol